Calculated reaction energies (gas phase, no zero-point energy; relative to separate molecules; products apart, ions in contact; closed-shell steps only; from a machine-learned potential, ±0.6 kcal/mol)

Start: NC/N=C1\C=C(O)OCC1

| product | reaction energy (kcal/mol) | kind |
|---|---|---|
| NC/N=C(\C=C=O)CCO | 14.2 |  |
| C=N.N=C1C=C(O)OCC1 | 19.6 |  |
| C=C.NCN=C=CC(=O)O | 24.6 | retro-[4+2] cycloaddition |
| C=C/C(CC(=O)O)=N/CN | -4.9 |  |
| N/C=N\C1=CC(O)OCC1 | -0.3 | [1,5] hydrogen shift |
| NCNC1=CC(=O)OCC1 | -16.1 | [1,5] hydrogen shift |

* * *

Start: C=C=C(OC)C(C)ON

| product | reaction energy (kcal/mol) | kind |
|---|---|---|
| C=O.CC#CC(C)ON | 9.7 | loss of formaldehyde |
| C=C(C)C(=O)C(C)ON | -35.4 | [1,3] shift of a group |
| C=CON.CC#COC | 32.6 |  |
| C=C=C(OC)C(C)=O.N | -36.6 | loss of ammonia |

* * *

Start: CC([NH3+])N(C)C

| product | reaction energy (kcal/mol) | kind |
|---|---|---|
| CC=[N+](C)C.N | -7.1 | dissociation |
| CC(N)[NH+](C)C | -11.2 | [1,3] hydrogen shift |
| C.C[N+](C)=CN | -10.9 | loss of methane |
| CC(N)=[N+](C)C.[H][H] | -0.9 | loss of hydrogen |

* * *

Start: O=[N+]([O-])CCl.[SiH4]

| product | reaction energy (kcal/mol) | kind |
|---|---|---|
| ON(CCl)O[SiH3] | -38.4 | addition |
| [O-][NH+](CCl)O[SiH3] | -19.9 | addition |